Calculated reaction path (gas phase, electronic energies; machine-learned potential, ±0.03 eV)

[BH3-]C(C#[O+])Cc1ccccc1 → [O+]#C[C@@H]1[BH2-][C@H]2C=CCC=C2C1

22
reactant, positions in Å
C 1.02 -1.35 -0.83
C 1.91 -2.37 -1.01
O 2.72 -3.16 -1.14
C 0.38 -1.23 0.56
C -0.59 -0.09 0.59
C -0.22 1.16 1.10
C -1.13 2.21 1.10
C -2.41 2.04 0.59
C -2.78 0.80 0.08
C -1.88 -0.26 0.08
H 0.34 -1.27 -1.68
H 1.18 -1.07 1.28
H -0.14 -2.15 0.82
H 0.78 1.30 1.48
H -0.83 3.17 1.50
H -3.11 2.86 0.60
H -3.78 0.65 -0.31
H -2.18 -1.22 -0.31
B 2.33 -0.16 -1.11
H 3.11 -0.33 -0.20
H 1.70 0.86 -1.05
H 2.80 -0.40 -2.20

22
transition state, 3.31 eV above the reactant
C 0.81 -1.44 -0.56
C 2.11 -1.83 -0.80
O 3.21 -2.09 -0.93
C 0.22 -1.67 0.88
C -0.62 -0.44 0.98
C 0.12 0.76 1.18
C -0.55 2.02 1.06
C -1.54 2.08 0.14
C -1.75 0.86 -0.62
C -1.71 -0.37 0.14
H 0.14 -1.78 -1.34
H 1.02 -1.71 1.62
H -0.34 -2.61 0.90
H 1.02 0.70 1.78
H -0.20 2.88 1.61
H -2.05 3.00 -0.12
H -2.46 0.91 -1.44
H -2.20 -1.26 -0.22
B 1.13 0.24 -0.88
H 2.12 0.60 -0.30
H -0.47 0.72 -1.06
H 1.21 0.39 -2.07

22
product, 0.45 eV relative to the reactant
C 1.51 -1.52 -0.38
C 2.68 -1.77 0.24
O 3.66 -1.91 0.81
C 0.20 -1.80 0.37
C -0.57 -0.52 0.27
C 0.32 0.65 0.56
C -0.34 1.95 0.27
C -1.61 2.06 -0.14
C -2.52 0.89 -0.35
C -1.83 -0.42 -0.17
H 1.54 -1.74 -1.44
H 0.42 -2.02 1.42
H -0.32 -2.65 -0.05
H 0.60 0.61 1.62
H 0.25 2.85 0.40
H -2.02 3.04 -0.33
H -3.38 0.96 0.32
H -2.37 -1.33 -0.43
B 1.66 0.39 -0.33
H 2.72 0.68 0.17
H -2.95 0.94 -1.36
H 1.57 0.63 -1.50

Changing bonds at start, saddle and product (Å; atoms numbered as listed): B19-H21 1.20, 1.69, 4.76; C6-B19 3.63, 2.35, 1.63; C9-H21 4.63, 1.35, 1.09


C=C=C(Br)CC=C → C=CCCC#CBr ([3,3] sigmatropic shift)

14
reactant, positions in Å
C -0.60 1.55 2.00
C -0.87 0.52 1.24
C -1.12 -0.50 0.47
Br -2.57 -1.66 0.94
C -0.39 -0.89 -0.79
C 0.66 0.10 -1.16
C 1.95 -0.20 -1.27
H -1.07 2.50 1.82
H 0.09 1.46 2.82
H 0.05 -1.88 -0.65
H -1.13 -0.99 -1.59
H 0.32 1.11 -1.35
H 2.68 0.55 -1.55
H 2.32 -1.20 -1.08

14
transition state, 1.65 eV above the reactant
C 0.41 1.04 1.14
C -0.75 0.22 1.35
C -1.36 -0.60 0.59
Br -2.94 -1.57 0.66
C -0.45 -1.01 -0.99
C 0.35 0.12 -1.22
C 1.26 0.49 -0.17
H 0.13 2.08 0.95
H 1.12 1.02 1.96
H 0.04 -1.88 -0.58
H -1.24 -1.24 -1.70
H 0.00 0.87 -1.92
H 1.95 1.29 -0.43
H 1.81 -0.36 0.22

14
product, 0.30 eV relative to the reactant
C 0.22 1.04 1.05
C -0.95 0.23 1.38
C -1.91 -0.46 1.64
Br -3.33 -1.48 2.03
C 0.21 -1.01 -1.87
C 0.46 0.17 -1.30
C 1.13 0.35 0.02
H -0.12 2.00 0.66
H 0.78 1.24 1.96
H 0.51 -1.93 -1.38
H -0.28 -1.09 -2.82
H 0.14 1.07 -1.81
H 2.02 0.97 -0.10
H 1.45 -0.61 0.41

Bond lengths, start to saddle to product (Å; atoms in order): C3-C5 1.50, 1.87, 4.13; C1-C7 4.50, 1.66, 1.54


CO[C@@](N)(O)O[C@H](N)O → COC(=O)OC(N)O.N (loss of ammonia)

19
reactant, positions in Å
C 2.42 0.31 -0.31
O 1.46 -0.25 -1.19
C 0.25 -0.58 -0.60
N -0.61 -1.20 -1.56
O 0.48 -1.49 0.45
O -0.32 0.60 -0.13
C -1.35 0.45 0.87
N -2.17 1.61 0.90
O -0.78 0.33 2.12
H 2.69 -0.40 0.47
H 3.29 0.53 -0.92
H 2.05 1.23 0.14
H -0.07 -1.87 -2.10
H -0.95 -0.49 -2.19
H -0.17 -2.19 0.34
H -1.95 -0.42 0.59
H -2.52 1.82 -0.02
H -1.61 2.39 1.22
H -0.14 -0.39 2.05

19
transition state, 1.45 eV above the reactant
C 2.43 0.24 -0.19
O 1.47 -0.31 -1.10
C 0.27 -0.59 -0.48
N -0.46 -1.50 -1.48
O 0.29 -1.47 0.54
O -0.40 0.60 -0.26
C -1.33 0.60 0.86
N -2.03 1.83 0.88
O -0.66 0.47 2.04
H 2.62 -0.46 0.62
H 3.33 0.40 -0.77
H 2.07 1.18 0.21
H 0.10 -1.72 -2.29
H -1.38 -1.16 -1.74
H -0.31 -2.14 -0.44
H -2.03 -0.23 0.69
H -2.42 2.04 -0.03
H -1.39 2.57 1.13
H -0.18 -0.37 1.95

19
product, -0.62 eV relative to the reactant
C 3.19 -0.77 -0.23
O 1.96 -0.07 -0.46
C 1.05 -0.23 0.51
N -2.08 0.11 -2.21
O 1.21 -0.94 1.48
O -0.01 0.49 0.23
C -1.16 0.28 1.19
N -2.25 1.04 0.77
O -0.78 0.67 2.44
H 3.02 -1.84 -0.22
H 3.83 -0.49 -1.05
H 3.62 -0.47 0.72
H -1.35 0.77 -2.47
H -2.67 -0.01 -3.03
H -1.61 -0.77 -2.05
H -1.36 -0.79 1.11
H -2.46 0.86 -0.21
H -2.07 2.03 0.91
H -0.06 0.08 2.70

Changing bonds at start, saddle and product (Å; atoms numbered as listed): C3-N4 1.43, 1.53, 4.16; O5-H15 0.96, 1.34, 4.52; N4-H15 2.18, 1.22, 1.01